Computed barriers for different R in [R]CN=C=S with ozone ([3+2] cycloaddition) (gas phase, no zero-point energy; relative to separate molecules; lowest routes found; from a machine-learned potential)

R = methoxy: COCN=C=S.O=[O+][O-] → COC/N=C1\OOOS1

barrier, kJ/mol
CN=C=S.O=[O+][O-] → C/N=C1\OOOS1: 56 ± 2
CC(=O)CN=C=S.O=[O+][O-] → CC(=O)C/N=C1\OOOS1: 57 ± 4
COCN=C=S.O=[O+][O-] → COC/N=C1\OOOS1: 58 ± 3
O=[O+][O-].S=C=NCS → SC/N=C1\OOOS1: 58 ± 3
CC(=O)CCN=C=S.O=[O+][O-] → CC(=O)CC/N=C1\OOOS1: 59 ± 4
FC(F)CN=C=S.O=[O+][O-] → FC(F)C/N=C1\OOOS1: 61 ± 4
O=[O+][O-].OCCN=C=S → OCC/N=C1\OOOS1: 66 ± 3
O=[O+][O-].S=C=NCOc1ccccc1 → c1ccc(OC/N=C2\OOOS2)cc1: 68 ± 5